Calculated reactions (gas phase, electronic energies; ±3 kJ/mol)

reactant: C=NCC(=O)/C(Cl)=C(\C)Cl
product: C=NCC(C)(Cl)C(Cl)=C=O
barrier: 162 kJ/mol

reactant: C=NCC(=O)/C(Cl)=C(\C)Cl
product: CC(Cl)/C(Cl)=C1\C=NCO1
barrier: 249 kJ/mol